[4+2] cycloaddition, calculated (gas phase, electronic energies; relative to separate molecules; closed-shell steps only)

barrier in kcal/mol
CON=C=S.FC1=CC=CC1 → CO/N=C1\S[C@@H]2C=C[C@@]1(F)C2: 10.8 ± 0.8
CSc1cscn1.S=C=C=C1CO1 → CS[C@@]12N=CS[C@@H]1SC#C[C@@]21CO1: 36.4 ± 0.9
C#CC1=CCN1.C[Si]1(F)C=N1 → C[Si@@]1(F)[C@H]2[C@H]3CNC3=C=CN21: 19.8 ± 0.8
C=C=C=C1SS1.S=C/C(Br)=C\Cl → C=C=C1SC=C(Br)C(Cl)C12SS2: 14.6 ± 2.2
CC#CC#CO.CCCN=C=S → CCC/N=C1/SC(O)=C=C=C1C: 39.2 ± 0.8
CSc1cscn1.S=C=C=C1CO1 → CSC1=N[C@@H]2S[C@H]1C(=C=S)[C@]21CO1: 17.6 ± 0.9
CC#CC(=O)Br.Oc1nnon1 → CC1=C(C(=O)Br)N2ON1N=C2O: 40.2 ± 0.8
O=C/N=C\CCl.SC#CC#CBr → O=CN1C(S)=C=C=C(Br)C1CCl: 27.2 ± 0.8
C=C(C)C=C=N.CSC=C1CC1 → CSC1C(=N)C=C(C)CC12CC2: 20.7 ± 0.9
CSc1cscn1.S=C=C=C1CO1 → CSC1=N[C@@H]2S[C@H]1C(=S)/C2=C1\CO1: 23.8 ± 1.0
C=CC(Br)N=C.O=C=C=NO → C=N[C@@H](Br)[C@H]1COC#CN1O: 64.2 ± 0.8
C1=NC=CCN=1.S=C=C1C=CS1 → S=C1C2=C[C@@H](S2)[C@H]2N=C=NC[C@@H]12: 33.0 ± 0.8